Easiest reactions found, calculated (gas phase, no zero-point energy; from a machine-learned potential)

From B/C(Cl)=C(/C)CF

| product | barrier (kJ/mol) | reaction energy (kJ/mol) | kind |
|---|---|---|---|
| C=C(C)C(Cl)BF | 83 ± 2 | -206 ± 2 |  |
| C/C(=C\BCl)CF | 107 ± 2 | -160 ± 2 |  |
| B[C@@]1(Cl)C[C@@]1(C)F | 277 ± 9 | 30 ± 2 |  |